Retro-[2+2] cycloaddition, calculated barrier (gas phase, no zero-point energy; closed-shell steps only; machine-learned potential)

barrier in eV
C/C=C(/C)C1NCO1 → C/C=C(/C)C=N.C=O: 1.40 ± 0.02
CC1(C#N)OCO1 → C=O.CC(=O)C#N: 1.79 ± 0.02
C=C[C@H]1OC[C@H]1[SiH3] → C=C/C=C\[SiH3].C=O: 2.40 ± 0.09
C[SiH2][C@H]1C=N[C@]1(C)S → C#N.C[SiH2]/C=C(\C)S: 2.86 ± 0.09
FC1CC(Cl)=N1 → C=CF.N#CCl: 2.90 ± 0.02
CCOC[C@@H]1C[C@@H](C)C1 → C=CC.C=CCOCC: 3.00 ± 0.09